Isomers by computed energy, kcal/mol (electronic energies, gas phase; best shapes found; machine-learned potential)

CC(=S)[C@@H]1[C@H](C)[C@@H]1N  0.0
C/C(S)=C1/[C@@H](N)[C@H]1C  10.0 ± 0.6
CCC(N)C1=C(C)S1  16.6 ± 0.6

O=CCC(=O)CCl  0.0
C=COC(=O)CCl  4.3 ± 0.5
O=C1COC1CCl  18.8 ± 0.5
O=C(CCl)C1CO1  23.7 ± 0.5
O=CC1(CCl)CO1  23.7 ± 0.5
OC1CO/C1=C/Cl  31.2 ± 0.5
ClC[C@@]12OC[C@@H]1O2  44.8 ± 0.5
ClCC1=[O+][CH-]CO1  61.5 ± 2.1

O=[N+]([O-])/C=C/CS  0.0
O=NO/C=C/CS  0.6 ± 0.5
[O-]/[N+](O)=C/C1CS1  9.1 ± 0.5
[O-][N+]1=CC(CS)O1  18.8 ± 0.5
[O-][N+](O)=C=CCS  38.7 ± 0.5
[O-][N+]([O-])=CCC=[SH+]  58.0 ± 2.1

C=C([C@@H](CN)C[SiH3])[C@H]1CO1  0.0
C=C1[C@@H](CO)[C@]1(CN)C[SiH3]  0.1 ± 0.7
C#C[C@@H](CO)[C@H](CN)C[SiH3]  2.5 ± 0.7